Calculated relative energies of isomers, kcal/mol (electronic energies, gas phase; best shapes found; ±0.6 kcal/mol)

isomer,energy
CO[C@H](C)[C@](C)(O)C(C)=O,0.0
C=C(O)C(C)(C)C(O)OC,7.4
C=C(O)[C@@](C)(O)[C@@H](C)OC,10.9

isomer,energy
O=CC1(C(=O)O)CCCC1,0.0
O=C(O)[C@@]12CC[C@@H](C1)OC2,3.4
O=C(O)C1(CO)C=CCC1,8.7
O=C(O)C1(CO)CC=CC1,9.3
OC1(O)[C@H]2C[C@H]3C[C@]21CO3,67.5

isomer,energy
N=C(O)C(N)=O,0.0
O=C1NNC1O,51.1
NNC(O)=C=O,74.7

isomer,energy
O=C1CCC=NCN1CCl,0.0
C=NC1CC/C(=N/CCl)O1,14.6
C=NCCCC(=O)/N=C\Cl,19.4
C=NCCCC(=O)/N=C/Cl,20.8
OC12CC=CN1CN2CCl,26.9
O=C=CC/C=N\CNCCl,35.8

isomer,energy
C=C(O)/N=C(/C)C=N,0.0
C/C(=C/N)N1CC1=O,13.7
CC1=C[NH2+]C(=O)C[N-]1,25.7
C[C@@]1(C=N)N2C[C@]21O,30.8

isomer,energy
CSC([SiH3])/C(CO)=C(/C)C#N,0.0
CS/C=C(\CO)C(C)=C=N[SiH3],8.7
CS[C@@H]([SiH3])[C@]1([C@@H](C)C#N)CO1,12.8